Loss of methane, calculated barrier and reaction energy (gas phase, no zero-point energy; products apart, ions in contact; closed-shell steps only)

(barrier, reaction energy; kcal/mol)
C=C=C(CC)/C(C)=N/OC>>C.C=C=C(CC)C(=C)N=O  80 ± 2  +31 ± 1
CC(=N)C(C)C#N>>C.CC(C#N)C#N  103 ± 1  +11 ± 1
COC[SH+]C[SiH3]>>C.C1O[SiH2]C[SH+]1  67 ± 1  -36 ± 1
CCC/N=C(\CC)PNC>>C.C=C(/N=C/CC)PNC  82 ± 1  +17 ± 1
C/C(=C(/N)SN)C(C)(C)O>>C.C/C(O)=C(/C)C(=N)SN  62 ± 1  +10 ± 1
CP/C=C(/C)O>>C.CPC=C=O  91 ± 1  +15 ± 1
CC/C(S)=N/C(C)O>>C.CCC(=S)/N=C\O  61 ± 1  +6 ± 1
CCSC(C)(C)C(C)NC>>C.CCSC(C)(C)/C=N\C  87 ± 2  +18 ± 1
C=C/C(=C(\F)CC)C(C)C>>C.C=CC(=C/C)/C(F)=C/C  85 ± 1  +17 ± 1
CC/C(=N\C)N(CN)CN>>C.C=NC(=C)N(CN)CN  86 ± 1  +26 ± 1
CC#CO/C(=C/CC)NC>>C.C=C/C(=N/C)OC#CC  70 ± 1  +12 ± 1
CN(CC#CON)C(C)(C)O>>C.CC(=O)N(C)CC#CON  73 ± 1  -6 ± 1